Dissociation: 6 computed examples (electronic energies, gas phase; closed-shell steps only; machine-learned potential)

(barrier; kcal/mol)
C=C1/C(=N\NOS)CCN1C | C=C1C(=[N+]=N)CCN1C.[O-]S | 16.6 ± 2.1
CSC1(C#N)CN1 | C[S-].N#CC1=[NH+]C1 | 74.6 ± 2.1
CNC(N)(Cl)C(=S)OC | CNC(=[NH2+])C(=S)OC.[Cl-] | 5.1 ± 0.6
C/C=C(\N)C(Cl)NCC | C/C=C(N)/C=[NH+]/CC.[Cl-] | 16.2 ± 0.6
C/C=C(\N)C(Cl)NCC | C/C=C(N)/C=[NH+]\CC.[Cl-] | 20.2 ± 0.6
N/C=C(/S)OCN | C=[NH2+].N/C=C(\[O-])S | 46.5 ± 2.1